Lowest calculated barriers found (electronic energies, gas phase; reactants and products apart; closed-shell steps only; ±0.03 eV)

CCNC(C)(CC)OC
  CC/N=C(\C)CC.CO   Ea = 2.11 eV   ΔE = 0.55 eV
  C=C(CC)OC.CCN   Ea = 3.06 eV   ΔE = 0.79 eV
  C/C=C(\C)OC.CCN   Ea = 3.43 eV   ΔE = 0.83 eV
  C.CC/N=C(\CC)OC   Ea = 3.80 eV   ΔE = 0.20 eV
  C.C/C=C(/NCC)OC   Ea = 3.94 eV   ΔE = 0.77 eV
  CCN[C@@H](C)[C@@H](C)OC   Ea = 5.06 eV   ΔE = 0.22 eV

C=CCCON.S=C1SC=C1Cl
  NOC/C=C/CSC1SC=C1Cl   Ea = 0.83 eV   ΔE = -0.84 eV
  NOC/C=C/CC1(S)SC=C1Cl   Ea = 0.83 eV   ΔE = -0.96 eV
  NOCC[C@@H]1C[C@@H]2SC(=C2Cl)S1   Ea = 1.12 eV   ΔE = 0.07 eV
  NOCC[C@@H]1CSC2=C(Cl)[C@@H]1S2   Ea = 1.14 eV   ΔE = -0.03 eV
  NOCC[C@@H]1C[C@H]2SC(=C2Cl)S1   Ea = 1.16 eV   ΔE = -0.05 eV

CC(C)(F)C(S)CCO
  CC(C)=C(S)CCO.F   Ea = 2.65 eV   ΔE = 0.62 eV
  CC(C)(F)/C=C/CO.S   Ea = 3.11 eV   ΔE = 0.91 eV
  CC(C)(F)/C=C\CO.S   Ea = 3.36 eV   ΔE = 1.05 eV
  CC(C)(F)C=S.CCO   Ea = 3.46 eV   ΔE = 1.03 eV
  C=O.CC(S)C(C)(C)F   Ea = 4.03 eV   ΔE = 0.79 eV